Lowest calculated barriers found (electronic energies, gas phase; products apart; closed-shell steps only; machine-learned potential, ±2 kJ/mol)

O=CCCSCF
- [CH2-][S+](F)CCC=O: activation energy 282 kJ/mol; ΔE = 132 kJ/mol  ([1,2] shift of a group)
- O/C=C/CSCF: activation energy 291 kJ/mol; ΔE = 33 kJ/mol  ([1,3] hydrogen shift)
- O/C=C\CSCF: activation energy 307 kJ/mol; ΔE = 22 kJ/mol  ([1,3] hydrogen shift)
- CF.O=CCC=S: activation energy 313 kJ/mol; ΔE = 100 kJ/mol  (loss of fluoromethane)
- C=CSCF.C=O: activation energy 324 kJ/mol; ΔE = 128 kJ/mol  (loss of formaldehyde)
- O[C@@H]1CCS[C@H]1F: activation energy 330 kJ/mol; ΔE = -60 kJ/mol